Isomers by computed energy, kJ/mol (gas phase, no zero-point energy; best shapes found; machine-learned potential)

C[C@H]1C[C@@H](N)C=C2SC=C[C@H]21 < C=CCC(N)Cc1cccs1 < C=CC[C@H]1C[C@@]2(CC=CS2)N1
0, 6 ± 3, 110 ± 3

C=CC(NC(C)=O)c1ccc(C)cc1 < CC(=O)/N=C/CCc1ccc(C)cc1 < CC(=O)N[C@H]1C[C@@H]1c1ccc(C)cc1
0, 8 ± 4, 15 ± 4

CCCOC(C)F < CCCC(F)OC < CCCC(C)OF
0, 13 ± 2, 312 ± 2

C=C1CC(=N)C(N)C1 ≈ C=C(C)CC(N)C#N < CC1(C)CC1(N)C#N < [C-]#[N+]CC(C)/C=C/N < C=C(C)CN=C=CN
0, 0, 9 ± 2, 74 ± 2, 144 ± 2

CC(=O)OC/C=C\S(C)(=O)=O < CC(=O)O[C@H]1C[C@H]1S(C)(=O)=O < C=C(O)O[C@H]1C[C@H]1S(C)(=O)=O < CC(=O)OC1C=S(C)(=O)OC1 < CC(=O)OS(C)(=O)=CCC=O < C=S(=O)(O)C1CC1OC(C)=O < CC(=O)OC1CC1=S(C)(=O)O
0, 19 ± 3, 131 ± 3, 132 ± 3, 152 ± 3, 217 ± 3, 231 ± 3

CC1CC=C(N)S1 < C/C=C/CC(N)=S < CC/C=C\C(N)=S < C=CCCC(N)=S < C[C@H]1C[C@H]1C(N)=S < C=CC/C=C(/N)S < CC(S)CC=C=N < CC1CC=C([NH-])[SH+]1
0, 9 ± 2, 17 ± 2, 20 ± 2, 35 ± 2, 90 ± 2, 105 ± 2, 247 ± 2